Computed reactions and their energies (gas phase, electronic energies; reactants and products apart; closed-shell steps only; machine-learned potential, ±3 kJ/mol)

{
  "reactant": "C/C=C/P.OC1(F)ONO1",
  "reactions_kj_mol": [
    {
      "product": "CCC(P)N1OC(O)(F)O1",
      "reaction_energy": -104,
      "type": "addition"
    }
  ]
}
{
  "reactant": "C=CC(=S)C#N.NC(O)CCO",
  "reactions_kj_mol": [
    {
      "product": "C=CC(=C=N)SNC(O)CCO",
      "reaction_energy": 49,
      "type": "addition"
    },
    {
      "product": "N#C/C(S)=C\\COCCC(N)O",
      "reaction_energy": -43,
      "type": "addition"
    },
    {
      "product": "C/C=C(/C#N)S[C@@H](CO)[C@H](N)O",
      "reaction_energy": -95,
      "type": "addition"
    },
    {
      "product": "C[C@@H](O[C@H](N)CCO)C(=S)C#N",
      "reaction_energy": -57,
      "type": "addition"
    }
  ]
}
{
  "reactant": "C=C(C=O)SC.CC(C)(F)C#N",
  "reactions_kj_mol": [
    {
      "product": "CSC1(C=O)CC(C)(C)C(F)=N1",
      "reaction_energy": -108
    }
  ]
}
{
  "reactant": "CNC(C=S)(C=C=O)OC",
  "reactions_kj_mol": [
    {
      "product": "CN/C(C=S)=C/C(=O)OC",
      "reaction_energy": -154,
      "type": "[1,3] shift of a group"
    },
    {
      "product": "C=O.CN/C(C=C=O)=C\\S",
      "reaction_energy": 23,
      "type": "loss of formaldehyde"
    },
    {
      "product": "CO[C@@]1(C=C=O)[C@H](S)N1C",
      "reaction_energy": 41
    },
    {
      "product": "COC1(C=S)CC(=O)N1C",
      "reaction_energy": -84
    }
  ]
}
{
  "reactant": "CC1CCP/C1=C\\C1CC1",
  "reactions_kj_mol": [
    {
      "product": "CC/C=C/C1=PCCC1C",
      "reaction_energy": -58
    },
    {
      "product": "C=C/C=C\\[C@@H]1PCC[C@H]1C",
      "reaction_energy": -26
    }
  ]
}
{
  "reactant": "CC(=O)C(C)(S)NS",
  "reactions_kj_mol": [
    {
      "product": "C/C(=[NH+]/[S-])C(C)(O)S",
      "reaction_energy": 12
    },
    {
      "product": "CC(=O)C(C)([S-])[NH2+]S",
      "reaction_energy": 70,
      "type": "[1,3] hydrogen shift"
    },
    {
      "product": "C[C@]1(NS)S[C@@]1(C)O",
      "reaction_energy": 25
    },
    {
      "product": "CC(=O)/C(C)=N/S.S",
      "reaction_energy": 32,
      "type": "loss of hydrogen sulfide"
    },
    {
      "product": "CC(=O)/C(C)=N\\S.S",
      "reaction_energy": 65,
      "type": "loss of hydrogen sulfide"
    },
    {
      "product": "C.CC1(NS)SC1=O",
      "reaction_energy": 77,
      "type": "loss of methane"
    },
    {
      "product": "C=C(S)C(C)=O.NS",
      "reaction_energy": 71
    }
  ]
}